Isomers, calculated energies in kcal/mol (gas phase, no zero-point energy; best shapes found; machine-learned potential)

BrC1C=CCO1  0.0
C=CC(Br)C=O  4.5 ± 0.4
O=CC/C=C/Br  4.9 ± 0.4
O/C=C/C=C/Br  7.6 ± 0.4

CC(=O)COCOCc1cccs1  0.0
O=CCCOCOCc1cccs1  6.6 ± 0.9
c1csc(COCOCC2CO2)c1  27.9 ± 0.9
C=C=CC(=S)COCOCC1CO1  77.5 ± 0.9

O=CC(Cl)/C=C/C(F)F  0.0
O/C=C(Cl)\C=C\C(F)F  1.8 ± 0.6
O=C[C@@H](Cl)[C@@H](F)/C=C/F  7.2 ± 0.6
O[C@@H]1[C@@H](Cl)[C@@H]1C=C(F)F  20.2 ± 0.6

O=CCC1CCC(=O)O1  0.0
O=C(O)CC1C=CCO1  9.4 ± 0.4
O=CC/C=C/CC(=O)O  9.6 ± 0.4
O=C(O)/C=C/[C@@H]1C[C@@H]1O  23.7 ± 0.4